Loss of water: 5 computed examples (gas phase, electronic energies; products apart, ions in contact; closed-shell steps only; ±0.6 kcal/mol)

reaction energy, barrier in kcal/mol
CC(C)C(C=[OH+])CO → CC(C)C1C=[O+]C1.O: 21.4, 50.6
OC1NCC(Cl)=C1S → O.SC1=C(Cl)CN=C1: 7.0, 50.8
C=NCC(N)(O)CN → C=NC/C(N)=C/N.O: 15.8, 59.0
CC(O)NS → C=CNS.O: 17.0, 63.5
C=C(C)C(C)/C=C/SO → C=C(C)C(C)C=C=S.O: 3.6, 64.9